Calculated reactions and barriers (gas phase, electronic energies; relative to the pair in contact; products in contact)

CS(=O)(=O)CC(=O)[O:1][C:2](=O)[CH3:3].C[S-:4] → CS(=O)(=O)CC(=O)[O-:1].C[SH:4].O=[C:2]=[CH2:3] (loss of methanethiol): broken O1–C2, C3–H5; formed H5–S4; barrier 0.20 ± 0.04 eV, ΔE -0.30 ± 0.04 eV

CC(=O)OC(=O)[CH2:1]N.C[O-:2] → CC(=O)O/C([O-])=[CH:1]\N.C[OH:2] (hydrogen transfer between molecules): broken C1–H3; formed H3–O2; barrier 0.55 ± 0.03 eV, ΔE -0.19 ± 0.03 eV

CC(=O)OC(C)=[O:1].C[O+]=[CH2:2] → CO[CH2:2][O:1]/C(C)=[O+]\C(C)=O (addition): formed O1–C2; barrier 0.05 ± 0.02 eV, ΔE 0.00 ± 0.02 eV

C=[O+:2][CH3:3].CC(=O)[O:1]C(C)=O → C=[O:2].CC(=O)[O+:1](C(C)=O)[CH3:3] (substitution at carbon): broken O2–C3; formed O1–C3; barrier 1.67 ± 0.02 eV, ΔE 1.05 ± 0.02 eV

C=[O+:2][CH3:3].CC(=O)OC(C)=[O:1] → C=[O:2].CC(=O)/[O+]=C(/C)[O:1][CH3:3] (substitution at carbon): broken O2–C3; formed O1–C3; barrier 2.34 ± 0.02 eV, ΔE 0.07 ± 0.02 eV